[1,2] shift of a group, calculated barrier and reaction energy (electronic energies, gas phase; closed-shell steps only)

barrier, reaction energy in kcal/mol
FC1=CCCN2SOOCC12 → O=S1OCC2C(F)=CCCN21: 6.7 ± 0.8, -68.9 ± 0.8
CC(CO)[N+](=O)[O-] → CC(CO)ON=O: 61.1 ± 0.5, 2.4 ± 0.5
O=[N+]([O-])C(CO)Cc1ccco1 → O=NOC(CO)Cc1ccco1: 62.0 ± 0.9, 2.4 ± 0.8
O=CCC(CO)[N+](=O)[O-] → O=CCC(CO)ON=O: 62.1 ± 0.7, 3.3 ± 0.6
O=[N+]([O-])C(CO)CCCl → O=NOC(CO)CCCl: 62.4 ± 0.7, 1.4 ± 0.6
NOCOCCP(N)O → NP(O)CCOC[NH2+][O-]: 62.4 ± 2.1, 15.8 ± 0.6
O=[N+]([O-])CC(CO)CO → O=NOCC(CO)CO: 62.8 ± 0.7, 2.6 ± 0.6
CC#CCC(CO)[N+](=O)[O-] → CC#CCC(CO)ON=O: 63.1 ± 0.8, 2.2 ± 0.7
O=[N+]([O-])CCCO → O=NOCCCO: 64.2 ± 0.5, 3.0 ± 0.5
CN(C)C(CO)C[N+](=O)[O-] → CN(C)C(CO)CON=O: 64.9 ± 0.8, 1.5 ± 0.7
CC(O)SCBr → C[CH-][S+](O)CBr: 82.5 ± 0.5, 47.4 ± 0.4
C/[S+]=C\OC(C)(C)C → C/[S+]=C\[O+](C)[C-](C)C: 115.7 ± 2.1, 105.6 ± 2.1